Addition: 6 computed examples (gas phase, no zero-point energy; relative to separate molecules; closed-shell steps only; from a machine-learned potential)

barrier, reaction energy in kcal/mol
- CN1CC1=O.Cc1o[nH][nH]sc1F → C=C1ONNS[C@@]1(F)[C@]1(O)CN1C: 26.5 ± 0.9, -23.6 ± 0.9
- F/C(S)=C/P.NCB(O)C=O → NCB(O)C(O)S/C(F)=C\P: 31.0 ± 0.8, -18.9 ± 0.8
- COC(F)=C=O.OC1CCSO1 → CO[C@@](F)(C=O)[C@]1(O)CCSO1: 31.2 ± 0.9, -46.5 ± 0.8
- C#CCC(=C)Cl.CC/N=C(\O)Cl → C#C/C=C(/Cl)CC(O)(Cl)NCC: 36.7 ± 0.9, -22.6 ± 0.8
- C#CCC(=C)Cl.CC/N=C(\O)Cl → C=C(Cl)CC(=C)C(O)(Cl)/N=C\C: 43.4 ± 0.8, -32.6 ± 0.8
- CSNC1C=C1.N#C/C=C/OO → CSNC1(C(C=C=N)OO)C=C1: 84.2 ± 2.3, 1.1 ± 0.8